Reactions found by calculation (gas phase, electronic energies; products apart; from a machine-learned potential)

reactant: CCN[C:1]#C[C:2](=O)[CH:3]1[NH:4][O:5]1
product: CCN[C:1](=C=[C:2]=O)[O:5][CH:3]=[NH:4]
bonds: broken C2–C3, N4–O5; formed C1–O5
barrier: 38.4 ± 0.7 kcal/mol
reaction energy: -62.7 ± 0.7 kcal/mol

reactant: CCNC#C[C:1](=O)[CH:2]1[NH:3][O:4]1
product: CCNC#C[C:1](=O)[NH:3][CH:2]=[O:4]
bonds: broken C1–C2, N3–O4; formed C1–N3
barrier: 38.5 ± 2.1 kcal/mol
reaction energy: -73.4 ± 0.7 kcal/mol

reactant: CCN[C:1]#C[C:2](=O)[CH:3]1[NH:4][O:5]1
product: CCN[C:1](=C=[C:2]=O)[NH:4][CH:3]=[O:5]
bonds: broken C2–C3, N4–O5; formed C1–N4
barrier: 40.4 ± 0.7 kcal/mol
reaction energy: -85.3 ± 0.7 kcal/mol

reactant: CCNC#CC(=O)[CH:1]1N[O:2]1
product: CCNC#CC(=O)/[CH:1]=[NH+]/[O-:2]
bonds: broken C1–O2
barrier: 44.7 ± 2.1 kcal/mol
reaction energy: -13.7 ± 0.7 kcal/mol

reactant: O=C(C1NO1)[C:4]#C[NH:3][CH2:2][CH3:1]
product: O=C(C1NO1)[CH:4]=C=[NH:3].[CH2:1]=[CH2:2]
bonds: broken C1–H5, C2–N3; formed C4–H5
barrier: 47.2 ± 0.7 kcal/mol
reaction energy: +6.5 ± 0.7 kcal/mol

reactant: C[CH2:1]N[C:2]#CC(C1NO1)=[O:3]
product: C[C@@H:1]1N[C:2]1=C=C([C@H]1NO1)[OH:3]
bonds: broken C1–H4; formed C1–C2, O3–H4
barrier: 77.7 ± 0.7 kcal/mol
reaction energy: +22.7 ± 0.7 kcal/mol